Computed reactions and their energies (electronic energies, gas phase; ±0.4 kcal/mol)

Reactant: CC[C@]1(C)[C@@H]2C(C)=C[C@@H]21
Product: CCC1(C)C=CC(C)=C1
Reaction energy: -43.2 kcal/mol

Reactant: CC[C@]1(C)[C@@H]2C(C)=C[C@@H]21
Product: CC/C(C)=C1/C=CC1C
Reaction energy: -16.8 kcal/mol

Reactant: CC[C@]1(C)[C@@H]2C(C)=C[C@@H]21
Product: C=C1C=CC(C)(CC)C1
Reaction energy: -42.0 kcal/mol

Reactant: CC[C@]1(C)[C@@H]2C(C)=C[C@@H]21
Product: C=C(CC)C1C=C(C)C1
Reaction energy: -16.1 kcal/mol

Reactant: CC[C@]1(C)[C@@H]2C(C)=C[C@@H]21
Product: C=C(CC)C1CC=C1C
Reaction energy: -15.6 kcal/mol